Loss of methane, calculated (gas phase, electronic energies; closed-shell steps only)

(barrier; eV)
CCN1CN(C)C=N1 → C.CCn1cncn1: 2.72 ± 0.09
CC/C(=C\N)C(C)CSC → C.C=C(C=N)C(C)CSC: 3.04 ± 0.03
CC([SiH3])=C=[O+]C(C)(C)C → C.CC(C)(C)[O+]=C=C=[SiH2]: 3.62 ± 0.03
CC(=C=CN)CN → C.N=CC#CCN: 3.76 ± 0.02
COC(C)C(OC)OC → C.COC(OC)C(C)=O: 3.81 ± 0.09
C[C@]1(S)CCCC[C@H]1F → C.FC1CCCCC1=S: 3.84 ± 0.09
C/C=C/C(CC)(CO)C(C)=S → C.C/C=C/C1(CC)COC1=S: 3.97 ± 0.03
C[C@H]([C@@H](C)O)[C@@H](N)Cl → C.C[C@H](C=O)[C@@H](N)Cl: 4.08 ± 0.03
C/C=C(\C)C(CC)CCN → C.C=C(CCN)/C(C)=C/C: 4.21 ± 0.09
CS[C@]1(C)N[Si@@H]1C → C.CSC1=N[SiH]1C: 4.23 ± 0.02